Substituent effects on [R]c1ccc[nH]1 with phosphine (addition), calculated (gas phase, no zero-point energy; relative to separate molecules; lowest routes found; ±0.6 kcal/mol)

R = aminomethyl: NCc1ccc[nH]1.P → NCC1(P)CC=CN1

barrier, kcal/mol
O=Cc1ccc[nH]1.P → O=CC1(P)CC=CN1: 50.3
ClCc1ccc[nH]1.P → PC1(CCl)CC=CN1: 50.5
P.c1c[nH]c(C2CC2)c1 → PC1(C2CC2)CC=CN1: 51.3
CP(C)c1ccc[nH]1.P → CP(C)C1(P)CC=CN1: 51.4
P.c1cc[nH]c1 → PC1CC=CN1: 52.4
NCc1ccc[nH]1.P → NCC1(P)CC=CN1: 53.0